Calculated reactions (gas phase, no zero-point energy; closed-shell steps only; ±3 kJ/mol)

{"reactant": "CC#C[C@@H]([SiH3])[C@@H](C)OC", "reactions_kj_mol": [{"product": "C=COC.CC=C=C[SiH3]", "barrier": 261}]}